[1,2] shift of a group, calculated (gas phase, electronic energies; closed-shell steps only)

barrier, reaction energy in kcal/mol
O=[N+]([O-])CCCBr | O=NOCCCBr | 66.3 ± 0.5 | 2.8 ± 0.5
C[C@H](O)[C@](N)(C=O)N=O | CC(O)/[N+]([O-])=C(/N)C=O | 34.0 ± 0.6 | -19.3 ± 0.6
C=C=C(F)O[SiH](N)N | C=C(F)[C]O[SiH](N)N | 68.5 ± 0.6 | 28.2 ± 0.6
O=N[C@]1(Br)C[C@@H]2CCO[C@H]1O2 | [O-]/[N+](Br)=C1\C[C@@H]2CCO[C@H]1O2 | 39.6 ± 2.2 | 12.8 ± 0.8
C=C1C(=N)C(=C=O)C1CO | C=C1[C]NC(=C=O)C1CO | 68.3 ± 0.7 | 23.9 ± 0.7
C[BH-](Br)/C(N)=[O+]/C#N | CC(N)(BBr)OC#N | 22.5 ± 0.6 | -1.6 ± 0.6